Calculated reactions, lowest barriers found (gas phase, electronic energies; reactants and products apart; closed-shell steps only; machine-learned potential)

CSC(=S)Cc1ccc(C)cc1
* CC1=CCC2=CC1CSC(=S)C2, barrier 398 ± 4 kJ/mol, reaction energy 199 ± 4 kJ/mol
* C=S.Cc1ccc(CC=S)cc1, barrier 458 ± 4 kJ/mol, reaction energy 164 ± 4 kJ/mol


NNCN(F)CS
* NNC[NH+](F)C[S-], barrier 151 ± 2 kJ/mol, reaction energy 111 ± 2 kJ/mol
* F.NNCN1CS1, barrier 156 ± 2 kJ/mol, reaction energy -70 ± 2 kJ/mol
* F.NNC/N=C\S, barrier 207 ± 2 kJ/mol, reaction energy -140 ± 2 kJ/mol
* F.NNC/N=C/S, barrier 212 ± 2 kJ/mol, reaction energy -151 ± 2 kJ/mol
* F.NN/C=N/CS, barrier 218 ± 2 kJ/mol, reaction energy -178 ± 2 kJ/mol
* NNC(F)NCS, barrier 231 ± 2 kJ/mol, reaction energy -207 ± 2 kJ/mol
* NNCNC(F)S, barrier 253 ± 2 kJ/mol, reaction energy -177 ± 2 kJ/mol


CC(C)=CC#CCCl
* C=C(C)C=C=CCCl, barrier 214 ± 2 kJ/mol, reaction energy 1 ± 2 kJ/mol
* C=C=C(Cl)C=C(C)C, barrier 229 ± 9 kJ/mol, reaction energy 13 ± 2 kJ/mol
* C=C=C=CC(C)(C)Cl, barrier 236 ± 2 kJ/mol, reaction energy 37 ± 2 kJ/mol
* C=C=C=C=C(C)C.Cl, barrier 280 ± 2 kJ/mol, reaction energy 143 ± 2 kJ/mol


C=C(OC)O/C=C(\C)CC
* C=C(C=O)CC.C=COC, barrier 288 ± 2 kJ/mol, reaction energy 36 ± 2 kJ/mol
* C#COC.CCC(C)C=O, barrier 291 ± 2 kJ/mol, reaction energy 151 ± 2 kJ/mol


CSC(=S)CP(C)C
* C=C(S)SC.C=PC, barrier 207 ± 2 kJ/mol, reaction energy 183 ± 2 kJ/mol
* CS/C(S)=C/P(C)C, barrier 251 ± 2 kJ/mol, reaction energy 50 ± 2 kJ/mol
* CSC1(S)CP(C)C1, barrier 340 ± 2 kJ/mol, reaction energy 56 ± 2 kJ/mol
* C=S.CP(C)CC=S, barrier 455 ± 3 kJ/mol, reaction energy 163 ± 2 kJ/mol


CC(=S)P(C)C
* C=C(S)P(C)C, barrier 243 ± 2 kJ/mol, reaction energy 20 ± 2 kJ/mol
* C=C([S-])[PH+](C)C, barrier 249 ± 2 kJ/mol, reaction energy 68 ± 2 kJ/mol
* CP1SC1(C)C, barrier 254 ± 9 kJ/mol, reaction energy -51 ± 2 kJ/mol
* C=P(C)=C(C)S, barrier 275 ± 9 kJ/mol, reaction energy 161 ± 2 kJ/mol
* C=PC.CC=S, barrier 295 ± 9 kJ/mol, reaction energy 146 ± 2 kJ/mol
* C/P=C(\C)SC, barrier 298 ± 2 kJ/mol, reaction energy 29 ± 2 kJ/mol


CCC1(C=S)CCN1
* CC[C@]12NCC[C@H]1S2, barrier 160 ± 3 kJ/mol, reaction energy -106 ± 2 kJ/mol
* C=C.S/C=C1\CCN1, barrier 206 ± 2 kJ/mol, reaction energy 123 ± 2 kJ/mol
* CCC1([C-]=S)CC[NH2+]1, barrier 249 ± 2 kJ/mol, reaction energy 230 ± 2 kJ/mol
* C=S.CCC1=CCN1, barrier 259 ± 2 kJ/mol, reaction energy 144 ± 2 kJ/mol


CC(C)(O)OC1=C(F)N=NC1
* CC(C)(O)Oc1c[nH]nc1F, barrier 125 ± 3 kJ/mol, reaction energy -99 ± 3 kJ/mol
* CC(C)(O)OC1C=NN=C1F, barrier 128 ± 3 kJ/mol, reaction energy -4 ± 3 kJ/mol
* CC(C)=O.O=C1CNN=C1F, barrier 198 ± 3 kJ/mol, reaction energy -12 ± 3 kJ/mol
* C=C(C)O.O=C1CN=NC1F, barrier 201 ± 4 kJ/mol, reaction energy 79 ± 3 kJ/mol
* C=C(C)OC1=C(F)N=NC1.O, barrier 305 ± 3 kJ/mol, reaction energy 105 ± 3 kJ/mol
* C[C@]1(O)C[C@@]2(CNN=C2F)O1, barrier 309 ± 3 kJ/mol, reaction energy -17 ± 3 kJ/mol


CCOC(C)(CC)SPC
* C/C=C(\C)OCC.CPS, barrier 218 ± 3 kJ/mol, reaction energy 88 ± 3 kJ/mol
* CCC(C)=S.CCOPC, barrier 244 ± 3 kJ/mol, reaction energy 77 ± 3 kJ/mol
* C=C(CC)SPC.CCO, barrier 286 ± 3 kJ/mol, reaction energy 83 ± 3 kJ/mol
* C=C.CCC(C)(O)SPC, barrier 299 ± 3 kJ/mol, reaction energy 74 ± 3 kJ/mol
* C/C=C(/C)SPC.CCO, barrier 311 ± 3 kJ/mol, reaction energy 72 ± 3 kJ/mol


C=CC#CCl.COCC(O)S
* COCC(S)OCCC#CCl, barrier 241 ± 3 kJ/mol, reaction energy -42 ± 3 kJ/mol
* CC=C=C(Cl)OC(S)COC, barrier 247 ± 3 kJ/mol, reaction energy -81 ± 3 kJ/mol


CS[C@H](C)[C@](N)(C=N)O[SiH3]
* CSC(C)C(=N)C=N.O[SiH3], barrier 198 ± 3 kJ/mol, reaction energy 58 ± 3 kJ/mol
* C=CSC.N/C=C(\N)O[SiH3], barrier 243 ± 3 kJ/mol, reaction energy 112 ± 3 kJ/mol
* C=CC(N)(C=N)O[SiH3].CS, barrier 312 ± 3 kJ/mol, reaction energy 103 ± 3 kJ/mol


CC(=S)Br
* Br.C=C=S, barrier 185 ± 1 kJ/mol, reaction energy 103 ± 1 kJ/mol
* C=C(S)Br, barrier 261 ± 1 kJ/mol, reaction energy 36 ± 1 kJ/mol
* S=CCBr, barrier 329 ± 2 kJ/mol, reaction energy 25 ± 1 kJ/mol